Loss of water: 10 computed examples (electronic energies, gas phase; products apart; closed-shell steps only)

barrier, reaction energy in kcal/mol
C[C@H](CO)C[C@H](O)SS → C=C(C)CC(O)SS.O: 73.2 ± 0.6, 12.3 ± 0.6
C/C=C(\O)C(C)(C)CCO → C=CC(C)(C)/C(O)=C/C.O: 71.9 ± 0.4, 11.6 ± 0.4
NC(O)C1=C(Cl)[Si]1(O)O → N=CC1=C(Cl)[Si]1(O)O.O: 57.2 ± 0.6, 11.7 ± 0.6
CC/C(O)=C(\F)CO → C=C(F)/C(O)=C/C.O: 76.8 ± 0.6, 7.2 ± 0.6
C[C@H]1N=C(F)CC[C@H]1O → CC1C=CCC(F)=N1.O: 70.9 ± 0.6, 12.0 ± 0.6
CC(C)=C(C)CCO → C=CC(C)=C(C)C.O: 71.9 ± 0.3, 9.5 ± 0.3
C[BH2-][SH+]CCO → C=C[SH+][BH2-]C.O: 68.2 ± 0.4, 14.6 ± 0.4
CC1=CCCC1(N)O → CC1=C(N)CC=C1.O: 52.5 ± 0.6, 12.4 ± 0.6
C=CN(O)NOOC(N)O → C=C/N=N/OOC(N)O.O: 37.1 ± 0.7, -31.9 ± 0.7
CN(O)C(S)C(C)(C)O → C/N=C(/S)C(C)(C)O.O: 65.8 ± 0.6, -22.4 ± 0.6